[R]NC(C)=O with phosphaethene (addition): calculated barriers against R (gas phase, electronic energies; relative to separate molecules; lowest routes found; ±3 kJ/mol)

R = acetamido: C=P.CC(=O)NNC(C)=O → C=C(NNC(C)=O)OPC

| R | barrier relative to R = H (kJ/mol) | reaction energy (kJ/mol) |
|---|---|---|
| methylsulfonyl | -3 | -54 |
| H | 0 | -41 |
| cyclopropyl | 1 | -42 |
| cyanomethyl | 5 | -35 |
| propargyl | 5 | -32 |
| tert-butyl | 5 | -28 |
| dihydroxyboryl | 6 | -32 |
| acetamido | 11 | -40 |
(R = H: 115 kJ/mol)